Easiest reactions found, calculated (electronic energies, gas phase; products apart; closed-shell steps only)

product, barrier, reaction energy (kJ/mol)

Start: CC(=O)CC[C@@H](CN)[C@@H]1CO1
CC(=O)CCC(CN)CC=O	262 ± 9	-82 ± 3
CC(=O)CCC(CN)C(C)=O	263 ± 9	-114 ± 3
CC(=O)CC/C(=C/CO)CN	277 ± 3	-33 ± 3
C/C(O)=C\C[C@@H](CN)[C@@H]1CO1	303 ± 3	59 ± 3  ([1,3] hydrogen shift)
C=C=O.CC[C@@H](CN)[C@@H]1CO1	398 ± 3	128 ± 3  (loss of ketene)

Start: CC(=O)CCCCN
C=C(C)O.C=CCN	264 ± 2	145 ± 2
CCCCNC(C)=O	295 ± 2	-61 ± 2
C/C(O)=C/CCCN	305 ± 2	16 ± 2  ([1,3] hydrogen shift)
C=CCCC(C)=O.N	308 ± 2	60 ± 2  (loss of ammonia)
C=CCCN.CC=O	333 ± 2	124 ± 2  (loss of acetaldehyde)
C=C=O.CCCCN	391 ± 2	119 ± 2  (loss of ketene)
C=N.CCCC(C)=O	440 ± 2	89 ± 2

Start: COC(=O)C(CN)CCC#N
CO/C(O)=C(/CN)CCC#N	223 ± 3	93 ± 3
C=C(CN)C(=O)OC.C=C=N	287 ± 3	207 ± 3
CO/C(O)=C(\CN)CCC#N	332 ± 3	112 ± 3  ([1,3] hydrogen shift)
CO.N#CCCC(=C=O)CN	342 ± 3	181 ± 3  (loss of methanol)
COC(=O)C(CN)CC=C=N	397 ± 3	117 ± 3
COC(=O)[C@@H]1CCC(=N)[C@@H]1N	403 ± 3	-2 ± 3

Start: COC(CN)CN(C)C
CO[C-](CN)C[NH+](C)C	280 ± 3	261 ± 3  ([1,3] hydrogen shift)
CN(C)C/C=C/N.CO	297 ± 3	47 ± 3  (loss of methanol)
C=C(CN(C)C)OC.N	298 ± 3	34 ± 3  (loss of ammonia)
C.CN(C)CC(=O)CN	383 ± 9	-27 ± 3  (loss of methane)

Start: CC(C)(C)CCCN
C=CCC(C)(C)C.N	308 ± 2	56 ± 2  (loss of ammonia)
C=CC(C)(C)C.CN	350 ± 9	102 ± 2  (loss of methylamine)

Start: C=CCC(CN)[N+](=O)[O-]
NC[C@@H]1C[C@@H]2CON1O2	158 ± 3	7 ± 3
C=CCO/[N+]([O-])=C\CN	207 ± 3	114 ± 3  ([3,3] sigmatropic shift)
C=CC/C=C\N.O=NO	216 ± 3	68 ± 3
C=C/C=C/CN.O=NO	216 ± 3	72 ± 3